Calculated relative energies of isomers, kcal/mol (electronic energies, gas phase; best shapes found; from a machine-learned potential, ±0.6 kcal/mol)

CC#CC(=N)NBr  0.0
C=C=C=C(Br)NN  20.4
CC#CC1(Br)NN1  21.6
CC(Br)=C=C1NN1  30.6

O[C@H]1C=CC[C@]1(S)Cl  0.0
O=C/C=C\C(S)CCl  5.8
O/C=C/C=C(\S)CCl  8.0
C=CC(S)(C=O)CCl  8.1
O[C@H]1C[C@H]2S[C@@]12CCl  12.9
C=CC(O)C(=S)CCl  13.8
O[C@H]1C=C[C@]1(S)CCl  21.2
OC1C=C[SH+][C-]1CCl  53.0

CC(=N)/C=N/C(C)(N)N=O  0.0
CC(=N)/C=N/NC(C)N=O  20.6
C/C(N)=C/N=[NH+]/C(C)=N/[O-]  25.0
C/C(N)=C/N1NC1(C)N=O  36.2

CC(C)(F)C1(F)CS1  0.0
C[C@]1(F)S[C@]1(C)CF  0.9
CC(C)(F)C(=S)CF  2.6
CC(C)(F)/C(S)=C\F  6.9

C[C@]1(C#CCl)C[C@H]1N=C=S  0.0
CC1=C=C(Cl)C(=S)N=CC1  4.4
CC1=CC=NC2(S)C(Cl)=C12  7.4
CC1=C=C(Cl)C(S)=N[C]C1  39.8

C=N/N=C(/N)O  0.0
C=N/N=C(\N)O  1.2
NC1(O)CN=N1  28.7

CC(CO)NC(=O)C(=O)S  0.0
CC(CO)NC(=O)C(O)=S  8.2
C[C@H]1CO[C@@](O)(C(=O)S)N1  10.9

O=C(Cl)C1=CCCC1  0.0
O=C=C1CCCC1Cl  14.1
OC1=C2CCCC12Cl  62.7
OC1=C2[C@H]1CC[C@H]2Cl  67.1

CC(C)(N)C(=O)C=O  0.0
CC1(C)NOCC1=O  29.2
CC1(C)NOC=C1O  42.9
C=C(C)NOCC=O  52.6
CC1(C)N2OCC21O  65.1

CCC(=N)C(N)=O  0.0
CC/C(C=O)=N\N  36.7
CC/C(=C\[O-])[NH+]=N  53.7
NNC1(C=O)CC1  56.9
CCC(=C=O)NN  60.6